Calculated relative energies of isomers, kJ/mol (gas phase, no zero-point energy; best shapes found; ±2 kJ/mol)

NC1=NCC1=O  0
N=[N+]1C=C([O-])C1  148
O=C1CN2NC12  180
C=[N+](N)C#C[O-]  259
N[N+]1=C=C([O-])C1  276
[O-]C1=C2[NH2+]N2C1  398

C=C(CCl)N(C)C  0
C/C(Cl)=C/N(C)C  5
C/C(=C/Cl)N(C)C  14
CN(C)[C@H]1C[C@H]1Cl  52

C=C(SS)C(C)=O  0
CC(=O)C1CS1=S  45
CC1=C(SS)CO1  95

C=C(PC)SNC=O  0
C=C1SNC(O)P1C  9
C/P=C(/CC=O)SN  30
C=C(SN)P(C)C=O  37
C/C([S+]=N)=P(/C)=C\[O-]  97

C=CC1=NCN=C(S)C1  0
C/C=C(C)\N=C\N=C=S  5
C=C/C(C)=N/CN=C=S  21
C=CC(C)(N=C)SC#N  66
CC1=CCC(=S)N2CN12  150

C=C/C(=C/C)OC(=O)CCC  0
C=C/C=C/COC(=O)CCC  7
C=CC(C=C)OC(=O)CCC  28
CCCC(=O)O[C@H]1[C@H]2CC[C@H]21  72
C=C[C@H]1O/C(=C/CC)O[C@H]1C  74